Loss of methanol, calculated barrier and reaction energy (electronic energies, gas phase; products apart; closed-shell steps only)

barrier, reaction energy in kJ/mol
COS(=O)(=O)OCCO → CO.O=S1(=O)OCCO1: 281 ± 3, +55 ± 3
COC(N)=C=C=CCl → CO.N=C=C=C=CCl: 254 ± 2, +121 ± 2
C[C@]1(NO)CCCC[C@H]1O → CO.N=C1CCCCC1O: 383 ± 9, -56 ± 3
C=C(OC)OC(C)=O → C#COC(C)=O.CO: 361 ± 1, +201 ± 1
CO/C(O)=C(\C)S → CC(S)=C=O.CO: 205 ± 2, +79 ± 2
OCCC1=C(O)CCOC1 → C=C1COCCC1=O.CO: 292 ± 2, +88 ± 2
CON(CO)CO → CO.O/C=N/CO: 251 ± 2, -111 ± 2
CON(CO)CO → CO.O=CNCO: 329 ± 2, -169 ± 2
COCCOS(=O)(=O)OC → C=COS(=O)(=O)OC.CO: 297 ± 3, +68 ± 3
CC[C@](O)(OC)[C@H](C)N → CCC(=O)C(C)N.CO: 204 ± 3, +62 ± 3